Computed barriers for different R in [R]CSC(C)=O ([1,3] shift of a group) (gas phase, no zero-point energy; closed-shell steps only; lowest routes found)

R = dimethylphosphino: CC(=O)SCP(C)C → CC(=S)OCP(C)C

R,barrier / kcal/mol,reaction energy / kcal/mol
trifluoromethyl,66.0 ± 0.6,14.1 ± 0.6
mercapto,56.5 ± 0.4,11.8 ± 0.4
dihydroxyboryl,63.8 ± 0.6,15.5 ± 0.6
H,64.1 ± 0.3,13.7 ± 0.3
ethyl,62.6 ± 0.5,12.3 ± 0.5
dimethylphosphino,60.9 ± 0.6,14.6 ± 0.6
cyano,61.6 ± 0.5,14.7 ± 0.5
methyl,61.3 ± 0.4,11.9 ± 0.4
amino,39.9 ± 0.4,8.2 ± 0.4
ethynyl,58.9 ± 0.5,13.4 ± 0.5
bromo,63.9 ± 0.4,12.4 ± 0.4
chloromethyl,63.1 ± 0.5,13.6 ± 0.5
propynyl,58.3 ± 0.6,13.0 ± 0.6
tert-butyl,62.9 ± 0.6,13.3 ± 0.6
2-thienyl,54.5 ± 0.8,13.3 ± 0.7
hydroxymethyl,63.5 ± 0.5,13.9 ± 0.5
methoxycarbonyl,63.8 ± 0.6,13.1 ± 0.6
silyl,60.7 ± 0.4,16.9 ± 0.4
fluoromethyl,62.7 ± 0.5,13.2 ± 0.5
hydroxy,52.3 ± 0.4,7.2 ± 0.4
fluoro,60.7 ± 0.4,8.4 ± 0.4
aminomethyl,60.9 ± 0.5,12.4 ± 0.5
difluoromethyl,64.6 ± 0.6,14.5 ± 0.6
trifluoromethoxy,60.1 ± 0.7,9.3 ± 0.7
methylthio,50.2 ± 0.5,12.4 ± 0.5
methoxymethyl,62.9 ± 0.6,13.2 ± 0.6
cyclobutyl,59.8 ± 0.6,12.5 ± 0.6
chloro,62.6 ± 0.4,11.6 ± 0.4